Calculated barriers (gas phase, electronic energies; relative to separate molecules; closed-shell steps only; machine-learned potential)

CCCC1=CC(S)N=C1

| product | barrier (kcal/mol) | kind |
|---|---|---|
| CCCC1=CN=CC1S | 30.0 ± 0.6 | [1,5] shift of a group |
| CCCC1=CN=C(S)C1 | 30.3 ± 0.6 | [1,5] hydrogen shift |
| CCCC1=CN[C@@H]2S[C@H]12 | 31.3 ± 0.6 |  |
| CCCc1c[nH]c(S)c1 | 36.4 ± 0.6 | [1,5] hydrogen shift |
| CCCc1ccn(S)c1 | 39.3 ± 0.6 | [1,5] shift of a group |
| C=C.C=C1C=NC(S)C1 | 58.7 ± 0.6 | loss of ethylene |

C/C=C1/OC1SC

| product | barrier (kcal/mol) | kind |
|---|---|---|
| CC(C)C(=O)C=S | 61.0 ± 2.1 |  |

CO/C=N\S.OC(CCl)N=S

| product | barrier (kcal/mol) | kind |
|---|---|---|
| COCN(S)S/N=C(\O)CCl | 24.3 ± 0.8 | addition |
| CN(SN(S)C=O)C(O)CCl | 54.7 ± 0.8 |  |